Calculated relative energies of isomers, eV (gas phase, no zero-point energy; best shapes found; ±0.02 eV)

| isomer | energy |
|---|---|
| N#CC(=O)C(=O)S | 0.00 |
| N#CC(=O)C(O)=S | 0.04 |
| N#CC1(O)SC1=O | 0.64 |
| N#COC([S-])=C=[OH+] | 3.29 |